Calculated relative energies of isomers, kcal/mol (gas phase, electronic energies; best shapes found; from a machine-learned potential, ±0.8 kcal/mol)

isomer,energy
CCN1C[C@@]2(O)C[C@@H]1N[C@@H]2C,0.0
CCN(C)[C@@H]1CC(=O)[C@@H](C)N1,0.5
C=C([O-])C(C)/[NH+]=C\N(C)CC,41.3